Ring closure (ring of 5): 4 computed examples (gas phase, no zero-point energy; closed-shell steps only)

barrier, reaction energy in eV
C=NC(N=S)=C(C)C | CC(C)=C1N=[S+]C[N-]1 | 0.39 ± 0.09 | -0.05 ± 0.09
C/C=C(/C=O)N(C)C(=N)O | CC1NC(O)=[N+](C)/C1=C/[O-] | 1.64 ± 0.03 | 1.02 ± 0.03
CC#CCC(=O)/C=C(\[O-])CC(F)(F)F | CC1=[C-]CC(=O)C1C(=O)CC(F)(F)F | 1.65 ± 0.04 | 0.86 ± 0.04
C=C(CN)C/C(C)=C/F | C=C1C[NH2+]C(C)([CH-]F)C1 | 2.65 ± 0.03 | 2.39 ± 0.03